Loss of acetylene, calculated barrier and reaction energy (electronic energies, gas phase; products apart; closed-shell steps only; ±3 kJ/mol)

(barrier, reaction energy; kJ/mol)
- C=CO/C=C(\CCC)OC → C#C.CCCC(C=O)OC: 274, +113
- C=CC1(C)N=NCC1=O → C#C.CC1=NNCC1=O: 274, +124
- C=CCN=C=C(C)C → C#C.C=NC=C(C)C: 277, +120
- C=CC1(C)N=NCC1=O → C#C.CC1=C(O)CN=N1: 287, +182
- C#CC(O)(CO)CCC#N → C#C.N#CCCC(=O)CO: 351, +59